Ring closure (ring of 4): 10 computed examples (gas phase, electronic energies; closed-shell steps only; machine-learned potential, ±0.5 kcal/mol)

(barrier; kcal/mol)
- F/C=C/c1ccccc1 → F[C@@H]1C=C2C=CC=C[C@H]21: 54
- C=C=NC(C)(C)N → C=C1[N-]C(C)(C)[NH2+]1: 41
- C=NSCC=S → C=[N+]1SCC1[S-]: 22
- CP(C)/C=C/c1cccc(CCl)c1 → CP(C)[C@@H]1C=C2C=C(CCl)C=C[C@H]21: 61
- B/N=C(Br)/C(C)=C(\CC)NC → BN1C(Br)=C(C)C1(CC)NC: 27
- BN(C)C(O)OC → COC1[OH+][BH2-]N1C: 28
- C/C=C(\C)C=C=N → CC1=CC(=N)C1C: 35
- C=C1CC(=C)N=C(C)C1 → C=C1CC2=NC(C)(C1)C2: 67
- O=[N+]([O-])/C=C/CS → [O-][N+]1=CC(CS)O1: 52
- C=C/C=C\CS → SCC1C=CC1: 50